Calculated barriers for different R in [R]C1=CC(=O)NC1=O with formaldehyde oxide ([3+2] cycloaddition) (gas phase, electronic energies; relative to separate molecules; lowest routes found; ±0.8 kcal/mol)

R = cyano: C=[O+][O-].N#CC1=CC(=O)NC1=O → N#C[C@@]12OOC[C@@H]1C(=O)NC2=O

| R | barrier relative to R = H (kcal/mol) | reaction energy (kcal/mol) |
|---|---|---|
| dimethylamino | -3.3 | -58.0 |
| methoxymethyl | -2.5 | -65.1 |
| cyano | -0.7 | -60.0 |
| H | 0.0 | -64.5 |
| fluoro | +0.9 | -70.0 |
(R = H: -3.4 kcal/mol)